Isomers, calculated energies in kcal/mol (gas phase, electronic energies; best shapes found; ±0.6 kcal/mol)

CNOC1(N)COC1=O  0.0
C=C(ONC)C(=O)ON  35.3
CNOC1=C(ON)OC1  84.4

C#C/C=C/C(N)=C(\C)Cl  0.0
C=C=C/C=C(/N)C(=C)Cl  4.3
C#C[C@H]1C=C(N)[C@]1(C)Cl  8.4
C=C1[C@H]2C(=N)[C@](C)(Cl)[C@@H]12  11.2
C#C[C@H]1[C@@H]2[C@@]1(C)[C@@]2(N)Cl  28.6